Calculated relative energies of isomers, kcal/mol (electronic energies, gas phase; best shapes found; ±0.6 kcal/mol)

CC(Cl)CN=C=O  0
CC1(Cl)CNC1=O  10
CC1(Cl)CN=C1O  25
C=N/C(O)=C(\C)Cl  26

---

NC(O)(CBr)NCBr  0
NC(CBr)(CBr)NO  34
[NH3+]C(CBr)(CBr)[N-]O  83
[NH3+]C([CH-]Br)(CBr)NO  91

---

[O-]/C(=C\c1cccs1)C(O)CCO  0
[O-]/C(=C/c1cccs1)C(O)CCO  5
O=C(Cc1cccs1)C([O-])CCO  12
[O-]/C(Cc1cccs1)=C(/O)CCO  17
O=C1C/C(=C\C=C/[S-])OC1CCO  21
O=C(Cc1cccs1)C(O)[CH-]CO  47
[CH-]=CSC1=COC(CCO)C(=O)C1  81

---

CCC(C)SS  0
CSCC(C)S  7
CCC(S)SC  7